Calculated reaction path (gas phase, electronic energies; from a machine-learned potential, ±0.7 kcal/mol)

CCCC(=C=C=C=S)NCCl → C=NC(=C=C=C=S)CCC.Cl (loss of hydrogen chloride)

Start (Å)
C 2.64 -1.39 -0.49
C 1.13 -1.23 -0.35
C 0.73 0.24 -0.21
C -0.75 0.43 -0.04
C -1.47 1.04 -0.96
C -2.17 1.59 -1.88
C -2.87 2.13 -2.80
S -3.73 2.80 -3.93
N -1.36 -0.14 1.10
C -0.72 -0.01 2.35
Cl -0.55 1.71 2.94
H 2.91 -2.44 -0.60
H 3.01 -0.85 -1.36
H 3.15 -1.00 0.39
H 0.63 -1.64 -1.23
H 0.77 -1.80 0.50
H 1.26 0.69 0.65
H 1.05 0.80 -1.09
H -2.35 0.05 1.14
H 0.29 -0.40 2.32
H -1.30 -0.52 3.11

Saddle point (Å), 29.6 kcal/mol above the start
C 2.66 -1.51 -0.54
C 1.16 -1.29 -0.40
C 0.83 0.20 -0.26
C -0.63 0.48 -0.05
C -1.41 1.01 -0.99
C -2.13 1.51 -1.91
C -2.87 2.04 -2.82
S -3.76 2.67 -3.91
N -1.21 0.18 1.18
C -0.61 -0.17 2.27
Cl -1.91 1.93 3.38
H 2.89 -2.57 -0.65
H 3.05 -0.98 -1.40
H 3.19 -1.15 0.34
H 0.64 -1.68 -1.27
H 0.78 -1.84 0.46
H 1.40 0.65 0.56
H 1.14 0.73 -1.17
H -2.16 0.51 1.35
H 0.46 -0.33 2.26
H -1.20 -0.33 3.15

Product (Å), 9.9 kcal/mol from the start
C 2.54 -1.76 -0.71
C 1.11 -1.33 -0.42
C 1.01 0.18 -0.21
C -0.39 0.64 0.13
C -1.17 1.19 -0.80
C -1.88 1.70 -1.71
C -2.62 2.21 -2.63
S -3.53 2.82 -3.74
N -0.95 0.48 1.41
C -0.28 -0.03 2.37
Cl -3.82 1.32 2.19
H 2.60 -2.83 -0.89
H 2.93 -1.25 -1.59
H 3.20 -1.52 0.13
H 0.46 -1.61 -1.25
H 0.73 -1.85 0.46
H 1.69 0.50 0.58
H 1.32 0.70 -1.12
H -2.61 0.98 1.79
H 0.75 -0.37 2.27
H -0.76 -0.11 3.33

Bond lengths, start to saddle to product (Å; atoms in order): N9–H19 1.01, 1.02, 1.77; C10–Cl11 1.83, 2.71, 3.79; Cl11–H19 3.03, 2.49, 1.32


C=C(P)N(OCO)SC → CS/N=C(/C)P.O=CO (loss of formic acid)

Start (Å)
C 2.18 0.29 1.06
C 1.14 -0.54 0.92
P 1.01 -2.04 1.97
N 0.15 -0.18 -0.07
O -1.12 -0.03 0.65
C -1.31 1.35 0.83
O -1.59 2.03 -0.35
S -0.05 -1.42 -1.24
C -0.64 -0.40 -2.59
H 2.27 1.16 0.44
H 2.95 0.08 1.79
H -0.40 -2.03 2.09
H 0.99 -2.98 0.90
H -2.18 1.43 1.47
H -0.43 1.78 1.33
H -0.78 2.04 -0.87
H -0.82 -1.07 -3.42
H 0.12 0.34 -2.87
H -1.57 0.09 -2.30

Saddle point (Å), 17.3 kcal/mol above the start
C 1.64 0.69 1.19
C 1.12 -0.48 0.69
P 1.16 -1.99 1.73
N 0.44 -0.33 -0.48
O -1.33 0.34 0.38
C -1.07 1.45 1.03
O -1.02 2.63 0.26
S -0.14 -1.68 -1.23
C -0.79 -0.87 -2.69
H 1.71 1.56 0.56
H 2.13 0.70 2.16
H -0.19 -2.34 1.53
H 1.62 -2.87 0.72
H -1.75 1.61 1.88
H -0.03 1.33 1.54
H -0.83 2.34 -0.64
H -1.21 -1.65 -3.31
H 0.01 -0.36 -3.22
H -1.56 -0.17 -2.38

Product (Å), -61.5 kcal/mol from the start
C 1.46 0.47 1.64
C 1.05 -0.66 0.74
P 1.52 -2.36 1.30
N 0.39 -0.37 -0.32
O -1.59 1.45 1.74
C -1.79 2.11 0.75
O -1.19 1.93 -0.42
S -0.11 -1.61 -1.37
C -0.82 -0.56 -2.64
H 1.26 1.43 1.18
H 2.52 0.39 1.88
H 0.25 -2.94 1.04
H 2.02 -2.76 0.03
H -2.49 2.94 0.70
H 0.91 0.42 2.58
H -0.57 1.16 -0.36
H -1.17 -1.24 -3.42
H -0.07 0.10 -3.06
H -1.66 0.01 -2.25

Bond lengths, start to saddle to product (Å; atoms in order): N4–O5 1.46, 2.08, 3.40; C6–H15 1.09, 1.16, 3.67; C1–H15 3.02, 1.83, 1.09